Isomers by computed energy, kcal/mol (gas phase, no zero-point energy; best shapes found; from a machine-learned potential, ±0.6 kcal/mol)

| isomer | energy |
|---|---|
| N=CB1CCNC1N=N | 0.0 |
| N=NC1N2CC[B-]12C=[NH2+] | 13.8 |
| N#[N+]C1[BH-]2CCN1C2N | 15.4 |
| N=NC1[B-]23CC[N+]12C3N | 15.9 |

---

| isomer | energy |
|---|---|
| CC1=NCC(C)C=C1 | 0.0 |
| CC1=CC=CCN1C | 9.4 |
| CC1C=CC=CN1C | 9.7 |
| C=C/C=C\C(C)=N\C | 23.5 |
| CN1[C@@H]2CC=C[C@@]21C | 26.6 |
| CN1CC=C[C@@H]2C[C@@H]21 | 28.1 |
| CC1=[N+](C)[CH-]C=CC1 | 31.3 |

---

| isomer | energy |
|---|---|
| C#CC(C)(N)CCl | 0.0 |
| C=C1NC1(C)CCl | 4.5 |
| C#CC(C)([NH3+])[CH-]Cl | 65.7 |

---

| isomer | energy |
|---|---|
| ON=C=N/N=C/C(O)O | 0.0 |
| O=CC(O)NN=C=NO | 1.8 |
| ON=C=NN[C@@H]1O[C@@H]1O | 18.1 |

---

| isomer | energy |
|---|---|
| CC(=O)CNC=O | 0.0 |
| CC(=N)OC(C)=O | 0.8 |
| CC(=O)NCC=O | 1.9 |
| C/N=C/OC(C)=O | 11.2 |
| CC(=O)OCC=N | 11.3 |
| CC(=O)O/C=C/N | 14.3 |
| C=NCOC(C)=O | 15.8 |
| CC(=O)OC1CN1 | 26.8 |
| C=C(O)OC1CN1 | 50.9 |
| C[C@@]1(O)O[C@@H]2CN21 | 52.6 |
| [CH2-]/[NH+]=C/OC(C)=O | 54.0 |

---

| isomer | energy |
|---|---|
| CC(=N)c1ccc(C)cc1 | 0.0 |
| Cc1ccc(/C=C\N)cc1 | 4.5 |
| Cc1ccc(/C=C/N)cc1 | 5.3 |
| Cc1ccc(CC=N)cc1 | 6.4 |
| C/N=C/c1ccc(C)cc1 | 7.5 |
| Cc1ccc(C2CN2)cc1 | 22.0 |
| CC1=CC/C(=C\C=N)C=C1 | 31.9 |
| C=N/C=C1/C=CC(C)=CC1 | 38.4 |
| C=[NH+][CH-]c1ccc(C)cc1 | 39.0 |
| C[C@H]1C=C[C@@]2(C=C1)[C@@H]1N[C@@H]12 | 84.9 |